Calculated relative energies of isomers, kcal/mol (gas phase, electronic energies; best shapes found; from a machine-learned potential, ±0.6 kcal/mol)

isomer,energy
C/C=C(/C=C/C)OC(=O)C=O,0.0
CC=C=C1OC(=O)[C@H](O)[C@H]1C,0.8
C[C@H]1O[C@H]2C(=O)OC1=C[C@@H]2C,39.2

isomer,energy
CC1=N[C@@H]2C[C@H]1CS2,0.0
C[C@]12N=CC[C@H]1CS2,9.5
CC1=NC=CC1CS,10.7
C=C1N=CCC1CS,13.2
C=CCC1N=C(C)S1,23.9
C=CC/C=N\C(C)=S,26.1

isomer,energy
CC(=O)/C=C/c1ccccc1,0.0
O=C1CC1Cc1ccccc1,30.0
O=C1[C@H]2[C@H]3C=CCC=C3C[C@@H]12,47.7
C=C1C=CC=CC1OC1=CC1,92.7

isomer,energy
COC1COP(C)O1,0.0
COP(C)OCC=O,7.8
CO/C=C\OP(C)O,13.0
CO/C=C/OP(C)O,15.1
C=POC(CO)OC,34.0
C=POCC(O)OC,35.3